Easiest reactions found, calculated (electronic energies, gas phase; reactants and products apart; closed-shell steps only; from a machine-learned potential)

CC1=C(CCl)S1.O=CC(S)Br
→ C/C(S)=C(/CCl)SC(Br)C=O: ΔE = -49.0 ± 0.8 kcal/mol   Ea = 18.9 ± 0.8 kcal/mol
FC1=NC12C=C2
→ N#CC1(F)C=C1: ΔE = -49.4 ± 0.4 kcal/mol   Ea = 13.2 ± 0.4 kcal/mol
→ N=C(F)C1=C=C1: ΔE = -13.6 ± 0.5 kcal/mol   Ea = 37.2 ± 0.5 kcal/mol
→ FC1=C=CC=N1: ΔE = -13.2 ± 2.0 kcal/mol   Ea = 41.3 ± 0.4 kcal/mol
C=CCC(CC)SC
→ C/C=C\SC.C=CC: ΔE = 21.2 ± 0.6 kcal/mol   Ea = 59.7 ± 0.6 kcal/mol  (loss of propene)
→ C=C/C=C/CC.CS: ΔE = 18.2 ± 0.6 kcal/mol   Ea = 70.3 ± 0.6 kcal/mol  (loss of methanethiol)
→ CCC1CCCCS1: ΔE = -22.9 ± 0.6 kcal/mol   Ea = 98.6 ± 0.7 kcal/mol
→ CS[C@H]1CCC[C@H]1C: ΔE = -16.5 ± 0.6 kcal/mol   Ea = 104.2 ± 0.6 kcal/mol
NCCC(N)(Cl)CS
→ Cl.N=C(CS)CCN: ΔE = 17.9 ± 0.6 kcal/mol   Ea = 28.4 ± 0.6 kcal/mol  (loss of hydrogen chloride)
→ Cl.NC/C=C(\N)CS: ΔE = 19.8 ± 0.6 kcal/mol   Ea = 33.0 ± 0.6 kcal/mol  (loss of hydrogen chloride)
→ C=CC(N)(Cl)CS.N: ΔE = 21.5 ± 0.6 kcal/mol   Ea = 69.2 ± 0.6 kcal/mol  (loss of ammonia)
→ NCCC([NH3+])(Cl)[CH-]S: ΔE = 73.7 ± 0.6 kcal/mol   Ea = 75.9 ± 0.6 kcal/mol  ([1,3] hydrogen shift)
→ Cl.NC/C=C(/N)CS: ΔE = 21.3 ± 0.6 kcal/mol   Ea = 76.1 ± 0.6 kcal/mol  (loss of hydrogen chloride)
→ C=S.NCCC(N)Cl: ΔE = 29.9 ± 0.6 kcal/mol   Ea = 88.8 ± 0.6 kcal/mol
C=C=C(C)[C@H](CN)[Si@H](C)F
→ C=C1[NH2+]C[C@H]([Si@H](C)F)[C-]1C: ΔE = 26.4 ± 0.7 kcal/mol   Ea = 32.7 ± 0.7 kcal/mol  (ring closure (ring of 5))
→ C=C=C(C)C(=C)[SiH](C)F.N: ΔE = 9.3 ± 0.7 kcal/mol   Ea = 56.4 ± 0.7 kcal/mol  (loss of ammonia)
→ C/[Si](F)=C/CN.CC#CC: ΔE = 45.5 ± 0.7 kcal/mol   Ea = 73.1 ± 0.7 kcal/mol
CCCC(C)(C#CF)NN
→ C=CC.CC(=C=CF)NN: ΔE = 2.8 ± 0.7 kcal/mol   Ea = 50.8 ± 0.7 kcal/mol  (loss of propene)
→ CCCC1(C)/C(=C\F)N1N: ΔE = -10.4 ± 0.7 kcal/mol   Ea = 57.2 ± 2.1 kcal/mol
→ C/C(C#CF)=N\N.CCC: ΔE = 8.3 ± 0.7 kcal/mol   Ea = 101.2 ± 0.7 kcal/mol
C[C@H](C=O)[C@]12NN1C2=O
→ CC(C=O)C(=N)N=C=O: ΔE = -80.7 ± 0.6 kcal/mol   Ea = 18.1 ± 0.6 kcal/mol
→ C/C(C=O)=C1\NNC1=O: ΔE = -43.1 ± 0.6 kcal/mol   Ea = 50.9 ± 0.6 kcal/mol
→ CC(C=O)C1=NNC1=O: ΔE = -35.9 ± 0.6 kcal/mol   Ea = 53.4 ± 0.6 kcal/mol
O=CCSC1CNC1=O
→ C=CO.O=C1NCC1=S: ΔE = 31.9 ± 0.6 kcal/mol   Ea = 44.9 ± 0.6 kcal/mol
→ OC1CSC2=C(NC2)O1: ΔE = 23.1 ± 0.6 kcal/mol   Ea = 52.1 ± 0.6 kcal/mol
→ C=CSCC=O.N=C=O: ΔE = 8.1 ± 0.6 kcal/mol   Ea = 56.1 ± 0.7 kcal/mol  (retro-[2+2] cycloaddition)
→ C=N.O=C=CSCC=O: ΔE = 37.6 ± 0.7 kcal/mol   Ea = 64.8 ± 0.6 kcal/mol  (retro-[2+2] cycloaddition)
→ O=CCSC1CN=C1O: ΔE = 16.4 ± 0.6 kcal/mol   Ea = 68.5 ± 0.6 kcal/mol  ([1,3] hydrogen shift)
→ O=CC[SH+]C1CN=C1[O-]: ΔE = 58.4 ± 0.7 kcal/mol   Ea = 69.9 ± 0.6 kcal/mol  ([1,4] hydrogen shift)
→ NCC(=C=O)SCC=O: ΔE = 14.0 ± 0.6 kcal/mol   Ea = 81.4 ± 0.7 kcal/mol
→ O=CCSC1=C(O)NC1: ΔE = 27.5 ± 0.6 kcal/mol   Ea = 89.0 ± 0.6 kcal/mol  ([1,3] hydrogen shift)
→ O=C=NCCSCC=O: ΔE = -9.4 ± 0.6 kcal/mol   Ea = 97.6 ± 0.6 kcal/mol